Easiest reactions found, calculated (electronic energies, gas phase; reactants and products apart; closed-shell steps only)

# Cc1nnc[nH]c1=O.ON=C1SS1
1. CC1=NNC(C2(N=O)SS2)NC1=O; ΔE -5 ± 1 kcal/mol   Ea = 21 ± 1 kcal/mol  (addition)
2. CC1(C2(N=O)SS2)NN=CNC1=O; ΔE -7 ± 1 kcal/mol   Ea = 23 ± 1 kcal/mol  (addition)
3. CC1=NNC(ON=C2SS2)NC1=O; ΔE -12 ± 1 kcal/mol   Ea = 28 ± 1 kcal/mol  (addition)
4. CC1=NN=CNC1(O)C1(N=O)SS1; ΔE 14 ± 1 kcal/mol   Ea = 35 ± 1 kcal/mol  (addition)

# C=C=CC(C)C(=O)CO
1. C=C/C=C(/C)C(=O)CO; ΔE -16 ± 1 kcal/mol   Ea = 57 ± 2 kcal/mol
2. C=C[C@H]1OCC(=O)[C@@H]1C; ΔE -20 ± 1 kcal/mol   Ea = 59 ± 1 kcal/mol
3. C=C1CC(C)C(=O)CO1; ΔE -24 ± 1 kcal/mol   Ea = 62 ± 1 kcal/mol
4. C=C=C/C(C)=C(\O)CO; ΔE 9 ± 1 kcal/mol   Ea = 72 ± 1 kcal/mol  ([1,3] hydrogen shift)
5. Cc1cc(C)c(CO)o1; ΔE -31 ± 1 kcal/mol   Ea = 80 ± 1 kcal/mol
6. C=C=CC(C)C=O.C=O; ΔE 26 ± 1 kcal/mol   Ea = 108 ± 1 kcal/mol  (loss of formaldehyde)

# CC/N=C1\OCCSS1
1. C=CSSC(=O)NCC; ΔE -16 ± 1 kcal/mol   Ea = 62 ± 1 kcal/mol
2. CCNC(=S)OCC=S; ΔE 2 ± 1 kcal/mol   Ea = 63 ± 1 kcal/mol
3. C=CO/C(=N\CC)SS; ΔE 17 ± 1 kcal/mol   Ea = 69 ± 2 kcal/mol
4. C=CSS/C(O)=N/CC; ΔE 3 ± 1 kcal/mol   Ea = 72 ± 1 kcal/mol
5. CC/N=C1\OC(C)SS1; ΔE -5 ± 1 kcal/mol   Ea = 80 ± 1 kcal/mol

# [BH3-][N+]#Cc1ccncc1
1. B/N=C\c1ccncc1; ΔE -23 ± 1 kcal/mol   Ea = 21 ± 1 kcal/mol  ([1,3] hydrogen shift)
2. [BH2-]1[NH+]=C1c1ccncc1; ΔE 7 ± 1 kcal/mol   Ea = 47 ± 1 kcal/mol
3. BN=C=C1C=CN=CC1; ΔE 12 ± 1 kcal/mol   Ea = 56 ± 1 kcal/mol  ([1,5] hydrogen shift)

# C1CC[C@@H]2C[C@@H]2C1
1. CC1=CCCCC1; ΔE -13 ± 1 kcal/mol   Ea = 70 ± 2 kcal/mol
2. CC1C=CCCC1; ΔE -11 ± 1 kcal/mol   Ea = 76 ± 1 kcal/mol

# C=CN(Cl)C(=S)Cl
1. C=C/N=C(\Cl)SCl; ΔE -22 ± 1 kcal/mol   Ea = 33 ± 2 kcal/mol  ([1,3] shift of a group)
2. C=CS/C(Cl)=N/Cl; ΔE -2 ± 1 kcal/mol   Ea = 49 ± 1 kcal/mol  ([1,3] shift of a group)

# CO[C@H](C)C#CN[C@H](C)O
1. CC=O.COC(C)C=C=N; ΔE 1 ± 1 kcal/mol   Ea = 38 ± 1 kcal/mol  (loss of acetaldehyde)
2. C=O.CC=C=CNC(C)O; ΔE 9 ± 1 kcal/mol   Ea = 50 ± 1 kcal/mol  (loss of formaldehyde)
3. C=CO.COC(C)C=C=N; ΔE 11 ± 1 kcal/mol   Ea = 54 ± 1 kcal/mol
4. C/C=N\C#CC(C)OC.O; ΔE 12 ± 1 kcal/mol   Ea = 56 ± 1 kcal/mol  (loss of water)
5. C/C=N/C#CC(C)OC.O; ΔE 12 ± 1 kcal/mol   Ea = 57 ± 1 kcal/mol  (loss of water)
6. C=CNC#CC(C)OC.O; ΔE 17 ± 1 kcal/mol   Ea = 66 ± 1 kcal/mol  (loss of water)
7. CO[C@H](C)C(=C=N)[C@H](C)O; ΔE -15 ± 1 kcal/mol   Ea = 76 ± 1 kcal/mol  ([1,3] shift of a group)

# C=C(O)N=C=C(F)CO
1. C=C=O.N#CC(F)CO; ΔE -16 ± 1 kcal/mol   Ea = 30 ± 1 kcal/mol  (loss of ketene)
2. C=C=O.N=C=C(F)CO; ΔE 15 ± 1 kcal/mol   Ea = 49 ± 1 kcal/mol  (loss of ketene)
3. CC1(O)N=C1/C(F)=C\O; ΔE -6 ± 1 kcal/mol   Ea = 61 ± 1 kcal/mol
4. CC(=O)N=C=C(F)CO; ΔE -14 ± 1 kcal/mol   Ea = 63 ± 1 kcal/mol  ([1,3] hydrogen shift)
5. C=C(O)/N=C/C1(F)CO1; ΔE -9 ± 1 kcal/mol   Ea = 69 ± 1 kcal/mol
6. C=C(O)/N=C1\OCC1F; ΔE -17 ± 1 kcal/mol   Ea = 72 ± 1 kcal/mol